Isomers, calculated energies in kcal/mol (gas phase, electronic energies; best shapes found; ±0.7 kcal/mol)

| isomer | energy |
|---|---|
| CCNN(C)C(=O)F | 0.0 |
| CNNC(C)C(=O)F | 8.5 |
| C[C@H]1NN(C)[C@]1(O)F | 24.9 |

| isomer | energy |
|---|---|
| CN/C(C=N)=C\S | 0.0 |
| C/N=C(\C=N)CS | 0.9 |
| C=N/C(=C\N)CS | 2.5 |

| isomer | energy |
|---|---|
| CC/C(C/C=C\O)=N/C | 0.0 |
| CC[C@]1(NC)C[C@H]1C=O | 2.5 |
| CCC1(NC)C/C1=C\O | 23.7 |

| isomer | energy |
|---|---|
| CC[C@]1(C)OC[C@@H](Cl)C1=O | 0.0 |
| CC[C@]1(C)OCC(=O)[C@@H]1Cl | 0.1 |
| CC[C@]1(C)OC[C@@H]2O[C@@]21Cl | 21.3 |
| CC/C(Cl)=C(/C)OCC=O | 23.0 |
| C/C=C(\C)[C@@]1(Cl)O[C@H]1CO | 31.1 |
| C=C(CC)[C@@]1(Cl)O[C@H]1CO | 32.5 |
| CC[C@]1(C)O[C@@H]2[C@H](O)[C@@]21Cl | 42.6 |